Calculated reactions (gas phase, electronic energies; closed-shell steps only; from a machine-learned potential, ±3 kJ/mol)

product, barrier (kJ/mol)

**CCCC(C)(C)/C=N\C**
C=NC=C(C)C.CCC	321
C.C=N/C=C(/C)CCC	335  (loss of methane)